Loss of methanethiol, calculated reaction energy and barrier (gas phase, no zero-point energy; products apart; closed-shell steps only; machine-learned potential)

(reaction energy, barrier; kJ/mol)
CC/N=C(/CSC)SCS | C/C=N/C(=S)CSC.CS | +65 ± 3 | 260 ± 3
C=CC(N)(F)CS | C=CC(=N)F.CS | +74 ± 2 | 409 ± 2
CSC(N)F | CS.N=CF | +73 ± 1 | 228 ± 1
CC/C=N/C(O)CSC | CC/C=N/C(C)=O.CS | +19 ± 3 | 311 ± 3
CNC(CS)C(C)(C)Cl | C/N=C/C(C)(C)Cl.CS | +68 ± 3 | 444 ± 3
CNC(C#N)SC | C/N=C/C#N.CS | +76 ± 2 | 215 ± 9